[1,2] shift of a group: 12 computed examples (gas phase, no zero-point energy; closed-shell steps only; machine-learned potential)

(reaction energy, barrier; kcal/mol)
O=[N+]([O-])[C@@H]1[C@H]2CCC[C@H]21 | O=NO[C@@H]1[C@H]2CCC[C@H]21 | 6 ± 1 | 74 ± 1
CC(C)N=C=C(Cl)C#N | [C-]#[N+]C(Cl)=C=NC(C)C | 26 ± 1 | 60 ± 1
CC(C)C(Cl)Cl | CC(C)[CH-][Cl+]Cl | 60 ± 1 | 68 ± 2
CCP(CO)COC(C)CS | C=P(O)(CC)COC(C)CS | -1 ± 1 | 72 ± 2
C=C1SN=CN1CC | C=C1[N-]C(CC)N=[S+]1 | 46 ± 2 | 72 ± 2
ClC(Cl)C1CCC1 | Cl[Cl+][CH-]C1CCC1 | 59 ± 1 | 66 ± 2
CCP(CO)COC(C)CS | C=P(CC)(CO)OC(C)CS | -1 ± 1 | 72 ± 1
CC(F)(N=O)C(=O)C=N | C[N+](=O)/C(F)=C(/[O-])C=N | 2 ± 1 | 64 ± 1
ClC(Cl)C1CC1 | Cl[Cl+][CH-]C1CC1 | 56 ± 1 | 61 ± 1
CP(C)C(Cl)Cl | CP(C)(Cl)=CCl | 4 ± 1 | 55 ± 2
Cn1[c-][n+](C)cc1S(C)(=O)=O | C/N=C1\C(S(C)(=O)=O)=CN1C | 20 ± 1 | 72 ± 1
Cn1[c-][n+](C)cc1S(C)(=O)=O | Cc1ncc(S(C)(=O)=O)n1C | -35 ± 1 | 61 ± 1